Calculated reaction path (electronic energies, gas phase; machine-learned potential, ±0.7 kcal/mol)

C[C@]1(NN)OPO[C@H]1S → C/C(=N/N)C(S)OPO

18
reactant, positions in Å
C -1.51 1.10 0.10
C -0.26 0.30 -0.18
N 0.89 1.15 -0.00
N 2.13 0.65 -0.49
O -0.30 -0.21 -1.53
P -0.13 -1.84 -1.60
O 0.48 -1.97 -0.09
C -0.19 -0.98 0.70
S 0.55 -0.76 2.31
H -2.39 0.50 -0.12
H -1.54 1.98 -0.54
H -1.53 1.41 1.14
H 0.73 2.05 -0.43
H 2.48 -0.02 0.18
H 1.98 0.16 -1.37
H -1.48 -2.19 -1.27
H -1.22 -1.34 0.86
H 1.13 0.41 2.00

18
transition state, 41.2 kcal/mol above the reactant
C -1.68 0.99 0.37
C -0.29 0.46 0.41
N 0.60 1.06 -0.31
N 1.94 0.66 -0.29
O 0.01 -0.11 -2.32
P -0.20 -1.54 -1.77
O 0.53 -1.64 -0.14
C -0.01 -0.92 0.93
S 1.00 -0.90 2.43
H -2.33 0.30 -0.17
H -1.72 1.97 -0.11
H -2.05 1.08 1.39
H 0.22 1.14 -1.33
H 1.97 -0.36 -0.37
H 2.37 1.07 -1.11
H -1.52 -1.47 -1.16
H -0.96 -1.36 1.25
H 1.93 -0.05 1.97

18
product, 2.2 kcal/mol relative to the reactant
C -1.62 1.13 0.66
C -0.26 0.56 0.38
N 0.64 1.34 -0.10
N 1.93 0.85 -0.21
O 0.12 -0.48 -2.55
P -0.16 -1.86 -1.74
O 0.58 -1.66 -0.28
C -0.04 -0.89 0.76
S 0.89 -1.02 2.30
H -2.40 0.59 0.12
H -1.64 2.18 0.38
H -1.84 1.04 1.72
H -0.15 0.33 -2.09
H 1.99 -0.12 -0.48
H 2.44 1.44 -0.85
H -1.48 -1.59 -1.27
H -1.01 -1.35 0.98
H 1.82 -0.11 1.95

Changing bonds at start, saddle and product (Å; atoms numbered as listed): C2-O5 1.45, 2.80, 3.13; N3-H13 1.01, 1.09, 2.37; O5-H13 2.71, 1.61, 0.96